Lowest calculated barriers found (electronic energies, gas phase; relative to separate molecules)

# C[SiH2][C@]1(O)CC[C@H](O)O1
* C[SiH2]C(=O)CCC(O)O, Ea = 42.7 ± 0.6 kcal/mol, ΔE 5.3 ± 0.6 kcal/mol
* C[SiH2]C(O)(O)CCC=O, Ea = 44.5 ± 0.6 kcal/mol, ΔE 6.5 ± 0.6 kcal/mol
* CCC(O)(OC=O)[SiH2]C, Ea = 85.8 ± 0.7 kcal/mol, ΔE -1.8 ± 0.6 kcal/mol

* * *

# C/C=C\C=O.O=[O+][O-]
* C[C@H]1OOO[C@H]1C=O, Ea = 4.2 ± 0.3 kcal/mol, ΔE -53.2 ± 0.4 kcal/mol
* C/C=C\C(=O)OOO, Ea = 14.0 ± 2.0 kcal/mol, ΔE -64.6 ± 0.3 kcal/mol
* C/C=C\C1OOOO1, Ea = 19.4 ± 0.3 kcal/mol, ΔE 8.0 ± 0.3 kcal/mol
* O=C/C=C\COOO, Ea = 20.8 ± 2.0 kcal/mol, ΔE -43.3 ± 0.3 kcal/mol

* * *

# C/C=C/S.P
* CC(P)CS, Ea = 47.5 ± 0.4 kcal/mol, ΔE -23.0 ± 0.4 kcal/mol